Calculated reaction energies (electronic energies, gas phase; reactants and products apart; closed-shell steps only; from a machine-learned potential, ±0.6 kcal/mol)

reactant: CCOC1(C=O)C[SiH2]C1
product: C=C(C=O)C[SiH2]OCC
reaction energy: -35.9 kcal/mol

reactant: CCOC1(C=O)C[SiH2]C1
product: CC/[O+]=C1/C[SiH-]CC1O
reaction energy: 22.8 kcal/mol


reactant: COCN(CNN)OO
product: CO/C=[N+](/[O-])CNN.O
reaction energy: -40.8 kcal/mol

reactant: COCN(CNN)OO
product: COCN([O-])/C=[NH+]/N.O
reaction energy: -51.6 kcal/mol


reactant: C/C(F)=C1\CS1.N#CC=C1C=C1
product: C[C@]1(F)[C@@H](C#N)C2=C[C@H]2[C@]12CS2
reaction energy: -32.7 kcal/mol


reactant: COCNC(=O)CNC(C)=O
product: COCN1C(=O)CNC1(C)O
reaction energy: 10.8 kcal/mol

reactant: COCNC(=O)CNC(C)=O
product: C=O.CNC(=O)CNC(C)=O
reaction energy: 13.3 kcal/mol

reactant: COCNC(=O)CNC(C)=O
product: C.COCNC(=O)CN=C=O
reaction energy: 18.5 kcal/mol

reactant: COCNC(=O)CNC(C)=O
product: CNC(C)=O.COCN=C=O
reaction energy: 22.7 kcal/mol


reactant: N[C@H](O)[C@@](O)(S)C=C=O
product: NC(O)C(=O)C=C=O.S
reaction energy: 0.4 kcal/mol

reactant: N[C@H](O)[C@@](O)(S)C=C=O
product: [NH3+][C@@H]1OC([O-])=C[C@]1(O)S
reaction energy: 14.6 kcal/mol

reactant: N[C@H](O)[C@@](O)(S)C=C=O
product: NC(O)C(=S)C=C=O.O
reaction energy: 5.4 kcal/mol

reactant: N[C@H](O)[C@@](O)(S)C=C=O
product: N[C@@H]1OC(=O)C[C@]1(O)S
reaction energy: -29.9 kcal/mol

reactant: N[C@H](O)[C@@](O)(S)C=C=O
product: N[C@@H]1OC(O)=C[C@]1(O)S
reaction energy: -8.4 kcal/mol

reactant: N[C@H](O)[C@@](O)(S)C=C=O
product: O=C1C[C@](O)(S)[C@@H](O)N1
reaction energy: -32.9 kcal/mol

reactant: N[C@H](O)[C@@](O)(S)C=C=O
product: C#CO.NC(O)C(=O)S
reaction energy: 39.7 kcal/mol


reactant: CC(C)(N)C(C)(O)ON
product: CC(=O)C(C)(C)N.NO
reaction energy: 13.9 kcal/mol

reactant: CC(C)(N)C(C)(O)ON
product: CC(=O)ON.CC(C)N
reaction energy: 4.2 kcal/mol